Computed reactions, easiest found (gas phase, electronic energies; reactants and products apart; closed-shell steps only)

# C=CC1=NC1C.O=CNCF
  C[C@H]1C2=CCO[C@H](NCF)N21   ΔE +24 ± 3 kJ/mol, Ea = 127 ± 3 kJ/mol
  CC1N/C1=C\CN(C=O)CF   ΔE -67 ± 3 kJ/mol, Ea = 157 ± 3 kJ/mol
  CC1N=C1CCO/C=N/CF   ΔE -7 ± 3 kJ/mol, Ea = 166 ± 3 kJ/mol

# C=C(F)C/C=C\C=C\C
  C[C@H]1C=C[C@@H]2C[C@]2(F)C1   ΔE -41 ± 3 kJ/mol, Ea = 163 ± 3 kJ/mol

# CC1=C(N=O)CC1C=O
  C=C(N=O)/C(C)=C\C=O   ΔE -25 ± 3 kJ/mol, Ea = 128 ± 3 kJ/mol
  C=C=C(C/C=C/O)N=O   ΔE +71 ± 3 kJ/mol, Ea = 239 ± 3 kJ/mol
  C=CC(C=O)CC#[N+][O-]   ΔE -20 ± 3 kJ/mol, Ea = 263 ± 9 kJ/mol
  CC1=C(N=O)C/C1=C/O   ΔE +23 ± 3 kJ/mol, Ea = 279 ± 3 kJ/mol

# COCC(=O)N(C)C
  CO/C=C(/O)N(C)C   ΔE +109 ± 2 kJ/mol, Ea = 263 ± 2 kJ/mol
  C=C(O)N(C)C.C=O   ΔE +126 ± 2 kJ/mol, Ea = 292 ± 2 kJ/mol
  CO/C=C(\[O-])[NH+](C)C   ΔE +169 ± 2 kJ/mol, Ea = 297 ± 2 kJ/mol
  CN(C)C1(O)COC1   ΔE +108 ± 2 kJ/mol, Ea = 336 ± 2 kJ/mol
  C.CN(C)C(=O)C=O   ΔE +7 ± 2 kJ/mol, Ea = 377 ± 9 kJ/mol
  CN1CCC1=O.CO   ΔE +47 ± 2 kJ/mol, Ea = 379 ± 3 kJ/mol
  C=NC.COC[C]O   ΔE +358 ± 2 kJ/mol, Ea = 435 ± 2 kJ/mol